[1,2] shift of a group: 12 computed examples (gas phase, no zero-point energy; closed-shell steps only)

(reaction energy; kJ/mol)
- CBC(=O)N=N → C[BH-](C#[O+])N=N: -93 ± 2
- BC(N)C#CB(C)O → CB(O)C#C[BH2-]C=[NH2+]: -59 ± 2
- CC(=O)O[B-](O)(O)C1=CC(=O)OC1=O → CC(=O)OC1(B(O)O)C=C([O-])OC1=O: 116 ± 4
- C=NSC1(Br)CS1 → C=NS[C-]1C[S+]1Br: 122 ± 2
- O=N[C@@H]1O[C@@H]2CN[C@H]12 → [O-][N+]1=CO[C@@H]2CN[C@@H]21: -104 ± 2
- CC1ONCN(S)S1 → CC1SN(S)C[NH+]1[O-]: 71 ± 2
- CC(O)P(CF)CS → C=P(F)(CS)C(C)O: -54 ± 2
- CC(O)P(CF)CS → C=P(S)(CF)C(C)O: 57 ± 2
- C/N=C1\ONCN1C → C/N=C1/N(C)C[NH+]1[O-]: 175 ± 2
- CBN(CS)C(C)P → CBN(CS)[PH2]=CC: 108 ± 2
- CC(C)(N)SC(C)(C)O → C[C-](C)[S+](O)C(C)(C)N: 198 ± 3
- Cn1[c-][n+](C)cc1C(=O)O → C/N=C1\C=C(C(=O)O)N1C: 103 ± 3